Isomers by computed energy, kcal/mol (gas phase, electronic energies; best shapes found; from a machine-learned potential, ±0.4 kcal/mol)

NC(=O)C(=O)Cl  0.0
N=C(O)C(=O)Cl  12.9
O=C1NC1(O)Cl  49.0
N=C1OC1(O)Cl  51.4

CS/C=C(/C)C=O  0.0
CO/C=C(\C)C=S  11.9
COC=C=CSC  34.6